Calculated reactions (electronic energies, gas phase; machine-learned potential, ±0.4 kcal/mol)

Reactant: CC1=C[C@@H]2CC[C@@]1(O)[C@@H]2C
Product: C=C.CC1=C(O)C(C)C=C1
Barrier: 48.6 kcal/mol

Reactant: CC1=C[C@@H]2CC[C@@]1(O)[C@@H]2C
Product: C=C[C@H]1CC(C)=C(O)[C@@H]1C
Barrier: 74.8 kcal/mol

Reactant: CC1=C[C@@H]2CC[C@@]1(O)[C@@H]2C
Product: CC[C@H]1C=C(C)C(=O)[C@@H]1C
Barrier: 76.3 kcal/mol

Reactant: CC1=C[C@@H]2CC[C@@]1(O)[C@@H]2C
Product: CCC1C=C(C)C(=O)CC1
Barrier: 78.9 kcal/mol

Reactant: CC1=C[C@@H]2CC[C@@]1(O)[C@@H]2C
Product: C=C[C@]1(O)CCC=C[C@H]1C
Barrier: 79.0 kcal/mol

Reactant: CC1=C[C@@H]2CC[C@@]1(O)[C@@H]2C
Product: C/C=C/[C@@H]1CCC(=O)[C@@H]1C
Barrier: 79.8 kcal/mol